Substituent effects on [R]CC(=O)OC with formonitrile oxide ([3+2] cycloaddition), computed (gas phase, electronic energies; relative to separate molecules; lowest routes found; ±0.7 kcal/mol)

R = hydroxymethyl: C#[N+][O-].COC(=O)CCO → COC1(CCO)OC=NO1

| R | barrier (kcal/mol) | reaction energy (kcal/mol) |
|---|---|---|
| ethynyl | 21.2 | -25.6 |
| dimethylamino | 21.8 | -24.1 |
| H | 21.9 | -25.2 |
| methyl | 22.4 | -25.1 |
| hydroxymethyl | 25.0 | -23.8 |